Calculated relative energies of isomers, kJ/mol (gas phase, electronic energies; best shapes found; from a machine-learned potential, ±3 kJ/mol)

| isomer | energy |
|---|---|
| CC[C@]1(N)CCC(=O)[C@H]1C | 0 |
| CC[C@]1(N)CCC(=O)[C@@H]1C | 5 |
| CCC1(CC)NC(=O)C1C | 28 |
| CCC(N)(CC)C(C)=C=O | 104 |
| CCC1(CC)NC(O)=C1C | 146 |

| isomer | energy |
|---|---|
| ON1CCN2CCC=C12 | 0 |
| C/C=[N+](\[O-])C1=CCCN1 | 15 |
| C=CN(O)C1=CCCN1 | 35 |

| isomer | energy |
|---|---|
| C[C@]1(F)CCO[C@]1(N)C#N | 0 |
| CC(F)CCOC(=N)C#N | 47 |
| CC(F)(CCO)C(=N)C#N | 49 |
| CC(F)(CC=O)C(N)=C=N | 132 |
| C=C(F)CCOC(N)=C=N | 229 |

| isomer | energy |
|---|---|
| C=Nc1c[nH]c(C)c1 | 0 |
| C=NC1=CC(C)=NC1 | 46 |
| C/N=C1\C=NC(C)=C1 | 61 |
| C=NC1=CC(=C)NC1 | 79 |
| C=NC1C=NC(C)=C1 | 85 |
| CC1=NC[C@]23CN2[C@H]13 | 190 |
| C=NC1=C=C(C)NC1 | 247 |